Easiest reactions found, calculated (electronic energies, gas phase; reactants and products apart)

Start: Br.N#CCC=C=O

| product | barrier (kJ/mol) | reaction energy (kJ/mol) |
|---|---|---|
| N#CCCC(=O)Br | 66 ± 2 | -132 ± 2 |
| N=C(Br)CC=C=O | 127 ± 2 | -30 ± 2 |
| N=C1CC1C(=O)Br | 145 ± 2 | +26 ± 2 |
| N#CC/C=C(/O)Br | 145 ± 2 | -49 ± 2 |

Start: Br.O=C=Cc1ccc(Cl)cc1

| product | barrier (kJ/mol) | reaction energy (kJ/mol) |
|---|---|---|
| O=C(Br)Cc1ccc(Cl)cc1 | 63 ± 3 | -112 ± 3 |
| Clc1ccc(CBr)cc1.[C-]#[O+] | 136 ± 3 | -70 ± 3 |
| O=C=C[C@]1(Br)C=C[C@H](Cl)C=C1 | 147 ± 3 | +74 ± 3 |
| O/C(Br)=C\c1ccc(Cl)cc1 | 152 ± 3 | -46 ± 3 |
| O=C=CC1=CC=C(Cl)C(Br)C1 | 169 ± 4 | +46 ± 3 |
| O=C=CC1=CC=C(Cl)CC1Br | 178 ± 3 | +39 ± 3 |
| O=C=C[C@H]1C=C[C@](Cl)(Br)C=C1 | 185 ± 3 | +87 ± 3 |
| O=C=C[C@@H]1C=CC(Cl)=C[C@H]1Br | 200 ± 3 | +69 ± 3 |

Start: Br.O=C=CC(F)F

| product | barrier (kJ/mol) | reaction energy (kJ/mol) |
|---|---|---|
| O=C(Br)CC(F)F | 69 ± 2 | -120 ± 2 |
| F.O=C(Br)/C=C/F | 93 ± 2 | -41 ± 2 |
| O/C(Br)=C\C(F)F | 163 ± 2 | -43 ± 2 |

Start: Br.O=C=Cc1ccncc1

| product | barrier (kJ/mol) | reaction energy (kJ/mol) |
|---|---|---|
| O=C(Br)Cc1ccncc1 | 74 ± 3 | -106 ± 3 |
| O=C(Br)/C=C1/C=CN=CC1 | 106 ± 3 | -6 ± 3 |
| BrCc1ccncc1.[C-]#[O+] | 143 ± 3 | -65 ± 3 |
| O/C(Br)=C/c1ccncc1 | 151 ± 3 | -33 ± 3 |
| O/C(Br)=C\c1ccncc1 | 158 ± 3 | -42 ± 3 |
| O=C=CC1=CC=NC(Br)C1 | 166 ± 3 | +42 ± 3 |
| O=C/C=C1/C=CN=CC1Br | 182 ± 9 | +45 ± 3 |

Start: CC(=O)OC=C=O.Cl

| product | barrier (kJ/mol) | reaction energy (kJ/mol) |
|---|---|---|
| CC1(Cl)OCC(=O)O1 | 25 ± 3 | -135 ± 2 |
| CC(O)(Cl)OC=C=O | 111 ± 2 | +25 ± 2 |
| C[C@@H]1OC(=O)[C@@H](Cl)O1 | 112 ± 2 | -121 ± 2 |
| CC(=O)Cl.O=C=CO | 130 ± 2 | +64 ± 2 |

Start: C=C=O.Cl

| product | barrier (kJ/mol) | reaction energy (kJ/mol) |
|---|---|---|
| CC(=O)Cl | 79 ± 1 | -118 ± 1 |
| CCl.[C-]#[O+] | 164 ± 1 | -63 ± 1 |
| C=C(O)Cl | 171 ± 1 | -32 ± 1 |

Start: Cl.O=C=CC(F)F

| product | barrier (kJ/mol) | reaction energy (kJ/mol) |
|---|---|---|
| O=C(Cl)CC(F)F | 89 ± 2 | -116 ± 2 |
| O/C(Cl)=C\C(F)F | 173 ± 2 | -40 ± 2 |
| O=CC(Cl)C(F)F | 258 ± 9 | -51 ± 2 |

Start: Cl.O=C=CCCO

| product | barrier (kJ/mol) | reaction energy (kJ/mol) |
|---|---|---|
| O=C(Cl)CCCO | 54 ± 2 | -121 ± 2 |
| OCCCCl.[C-]#[O+] | 145 ± 2 | -73 ± 2 |
| OCC/C=C(\O)Cl | 169 ± 2 | -38 ± 2 |